Lowest calculated barriers found (gas phase, electronic energies; reactants and products apart; closed-shell steps only; machine-learned potential)

Reactant: C=COCCN.NCC1OO1
Product: CC(NCC1OO1)OCCN
Reaction energy: -18.6 ± 0.8 kcal/mol
Barrier: 57.5 ± 0.8 kcal/mol

Reactant: C=C(F)CC(N)(F)C=N
Product: C=C(F)/C=C(/N)C=N.F
Reaction energy: +9.2 ± 0.6 kcal/mol
Barrier: 39.2 ± 0.6 kcal/mol

Reactant: C=C(F)CC(N)(F)C=N
Product: C=C(F)CC(=N)C=N.F
Reaction energy: +12.6 ± 0.6 kcal/mol
Barrier: 40.6 ± 0.6 kcal/mol

Reactant: C=C(F)CC(N)(F)C=N
Product: C=C(C)F.N=CC(=N)F
Reaction energy: +18.1 ± 0.6 kcal/mol
Barrier: 50.4 ± 0.7 kcal/mol

Reactant: C=C(F)CC(N)(F)C=N
Product: C=C(F)CC(N)=C=N.F
Reaction energy: +29.6 ± 0.6 kcal/mol
Barrier: 57.9 ± 0.6 kcal/mol

Reactant: C=C(F)CC(N)(F)C=N
Product: N=CC1(N)CC(F)(F)C1
Reaction energy: +0.6 ± 0.6 kcal/mol
Barrier: 74.3 ± 2.1 kcal/mol

Reactant: C=C(F)CC(N)(F)C=N
Product: C=C=CC(N)(F)C=N.F
Reaction energy: +29.3 ± 0.6 kcal/mol
Barrier: 77.2 ± 0.6 kcal/mol

Reactant: CC(C)=C(C)C1=CCC(S)C1
Product: C=C(C)/C(C)=C1\CCC(S)C1
Reaction energy: +1.0 ± 0.8 kcal/mol
Barrier: 36.8 ± 0.8 kcal/mol

Reactant: CC(C)=C(C)C1=CCC(S)C1
Product: CC(C)=C(C)C1=CC=CC1.S
Reaction energy: +16.1 ± 0.8 kcal/mol
Barrier: 65.3 ± 0.8 kcal/mol

Reactant: CC(C)=C(C)C1=CCC(S)C1
Product: C/C=C(\CC=S)C(C)=C(C)C
Reaction energy: +16.4 ± 0.8 kcal/mol
Barrier: 75.2 ± 0.8 kcal/mol